Easiest reactions found, calculated (gas phase, electronic energies; products apart)

CC/C(CO)=N\COC
- CCC1(NCOC)CO1: barrier 46.5 ± 0.6 kcal/mol   reaction energy 14.5 ± 0.6 kcal/mol
- C=NC(CC)(CO)OC: barrier 63.7 ± 0.6 kcal/mol   reaction energy 3.0 ± 0.6 kcal/mol
- CC/C(=C\O)NCOC: barrier 68.3 ± 0.6 kcal/mol   reaction energy 5.6 ± 0.6 kcal/mol
- C.C=C(CO)/N=C/OC: barrier 81.7 ± 0.6 kcal/mol   reaction energy 9.7 ± 0.6 kcal/mol

* * *

Cl/C(Br)=C1/CP1
- Cl[C@]1(Br)[C@H]2CP21: barrier 40.7 ± 2.0 kcal/mol   reaction energy -8.7 ± 0.4 kcal/mol
- ClC1=C(Br)CP1: barrier 54.3 ± 0.5 kcal/mol   reaction energy -15.0 ± 0.4 kcal/mol
- ClC1=C(CBr)P1: barrier 60.4 ± 2.0 kcal/mol   reaction energy 6.0 ± 0.4 kcal/mol